Isomers, calculated energies in kcal/mol (gas phase, electronic energies; best shapes found; ±0.5 kcal/mol)

CCC(Br)C(C)=N  0.0
CC/C(Br)=C(/C)N  4.2
[CH2-]/C([NH3+])=C(\Br)CC  68.2